Computed reactions, easiest found (gas phase, electronic energies; products apart; ±3 kJ/mol)

From NC(=O)C1CCCCC1

| product | barrier (kJ/mol) | reaction energy (kJ/mol) | kind |
|---|---|---|---|
| N=C(O)C1CCCCC1 | 189 | +47 | [1,3] hydrogen shift |
| NC(O)=C1CCCCC1 | 293 | +102 | [1,3] hydrogen shift |
| N.O=C=C1CCCCC1 | 331 | +161 | loss of ammonia |
| C1CCCCC1.N=C=O | 360 | +72 | loss of isocyanic acid |
| N[C@]1(O)[C@H]2CCCC[C@H]21 | 375 | +160 |  |
| N.O=C1[C@@H]2CC[C@H]1CC2 | 382 | +123 | loss of ammonia |
| NC1CCCCC1.[C-]#[O+] | 454 | +96 | loss of carbon monoxide |